Calculated reaction energies (electronic energies, gas phase; products apart; ±0.6 kcal/mol)

reaction, reaction energy (kcal/mol)
CC/C(=C/O)NN(C)C -> CCC(=N)C=O.CNC | -7.6
CC/C(=C/O)NN(C)C -> C=NC.CCC(=N)CO | -4.6
CC/C(=C/O)NN(C)C -> CCC(C=O)NN(C)C | -1.6